Loss of fluoromethane: 6 computed examples (electronic energies, gas phase; products apart; closed-shell steps only; from a machine-learned potential)

(barrier, reaction energy; eV)
COCOCc1ccc([O+](C)[B-](F)(F)F)cc1 | CF.COCOCc1ccc(OB(F)F)cc1 | 2.68 ± 0.05 | 0.86 ± 0.05
C=CC(F)(OC)SC(C)C | C=CC(=O)SC(C)C.CF | 3.34 ± 0.03 | -0.08 ± 0.03
CS[C@H](F)[C@@H]1CN1N | CF.NN1CC1C=S | 3.65 ± 0.03 | 1.04 ± 0.02
O=CC(CF)CCCO | CF.O=C=CCCCO | 3.85 ± 0.03 | 1.04 ± 0.03
C/N=C(\F)C(C)N | CC(N)C#N.CF | 3.99 ± 0.02 | 0.53 ± 0.02
C=C(CC)CF | C=C=CC.CF | 4.60 ± 0.02 | 1.61 ± 0.02